Calculated relative energies of isomers, kcal/mol (gas phase, no zero-point energy; best shapes found; machine-learned potential, ±0.7 kcal/mol)

isomer,energy
CC1(C)C(O)=NN=CC1F,0
CC1(C)C(=O)N=NCC1F,8
CC12C[NH+](CC1F)N=C2[O-],11
C=C(C)C(F)CNN=C=O,16
CC1(C)C([O-])=N[NH+]2CC21F,32

isomer,energy
C=CC/C(=C/B(O)O)C(=O)O,0
C=C(C)/C(=C/B(O)O)C(=O)O,3
O=C(O)/C(=C\B(O)O)C1CC1,5
OB1C=C(C2CC2)C(O)(O)O1,16
O=C1OC1(CB(O)O)C1CC1,34

isomer,energy
C=C(C)/C=C/C,0
C/C=C/C=C/C,0
C=C/C=C/CC,3
C=C/C=C\CC,4
C=CC/C=C/C,7
C/C=C/C1CC1,12
CC=C=CCC,16

isomer,energy
C/C=C/C(=C\Cl)c1ccc(C)cc1,0
C=C/C=C(\CCl)c1ccc(C)cc1,1
Cc1ccc(/C(=C/Cl)C2CC2)cc1,11